Lowest calculated barriers found (gas phase, electronic energies; reactants and products apart; closed-shell steps only; from a machine-learned potential, ±2 kJ/mol)

reaction, reaction energy, barrier (kJ/mol)
CC#CC1CP1.FC1(OCl)PS1 -> CC#CC1C[PH]12PC(F)(OCl)S2 | 5 | 106
OBN1C=NCCC1 -> C=C.C=N/C=N/BO | 239 | 297
OBN1C=NCCC1 -> O[BH2-]N1C=[N+]=CCC1 | 183 | 318
OBN1C=NCCC1 -> OBN1[C]NCCC1 | 100 | 332
OBN1C=NCCC1 -> [C-]#[N+]CCCNBO | 89 | 357
OBN1C=NCCC1 -> C=CCN/C=N/BO | 90 | 377
CC1=CCNP(Cl)O1 -> CC1=CCN=PO1.Cl | 147 | 148
CC1=CCNP(Cl)O1 -> C=CC(C)=O.N=PCl | 183 | 200
CC1=CCNP(Cl)O1 -> CC(=O)CC/N=P\Cl | 82 | 258
CC1=CCNP(Cl)O1 -> CC(=O)CC/N=P/Cl | 105 | 272
CC1=CCNP(Cl)O1 -> C/C(O)=C/C/N=P\Cl | 118 | 282
CC1=CCNP(Cl)O1 -> C=C=CCNP(O)Cl | 120 | 330